Substituent effects on [R]C=CC=C with phosphine (addition), computed (gas phase, no zero-point energy; relative to separate molecules; lowest routes found)

R = methyl: C=C/C=C/C.P → C/C=C\C(C)P

barrier, kcal/mol
C=C/C=C/c1ccc(F)cc1.P → C/C=C\C(P)c1ccc(F)cc1: 32.1 ± 0.9
C=C/C=C/Oc1ccccc1.P → C/C=C\C(P)Oc1ccccc1: 32.3 ± 0.8
C=C/C=C/OC.P → C/C=C\C(P)OC: 33.4 ± 0.5
C=C/C=C/C.P → C/C=C\C(C)P: 33.9 ± 0.5
C=C/C=C/C(C)C.P → C/C=C\C(P)C(C)C: 34.3 ± 2.1
C=CC=C.P → C/C=C\CP: 34.9 ± 2.0